Loss of formaldehyde, calculated barrier and reaction energy (electronic energies, gas phase; products apart; closed-shell steps only; from a machine-learned potential)

(barrier, reaction energy; eV)
C/C=C(\C)N(C)CO | C=O.CC/C(C)=N\C | 1.85 ± 0.02 | 0.63 ± 0.02
C/C=C(\C)N(C)CO | C/C=C(\C)NC.C=O | 1.82 ± 0.02 | 0.75 ± 0.02
C#CC(C)(OC)/C(N)=N\C=C | C=C=C(C)/C(N)=N\C=C.C=O | 1.91 ± 0.03 | 0.19 ± 0.03
O=C1COC(=O)C1CO | C=O.O=C1C=C(O)OC1 | 1.67 ± 0.02 | 1.31 ± 0.02
CON(C)C(=N)SPC | C/N=C(\N)SPC.C=O | 1.81 ± 0.03 | -0.96 ± 0.03
CC1C=C(SCO)CO1 | C=O.CC1C=C(S)CO1 | 2.32 ± 0.03 | 0.82 ± 0.03
COC(C)/C=C1/CN1 | C/C=C/C1CN1.C=O | 2.06 ± 0.03 | 0.09 ± 0.03
COC(=O)SC(C)(C)Cl | C=O.CC(C)(Cl)S[C]O | 4.27 ± 0.03 | 3.27 ± 0.03
C[C@H](N)[C@@H](OO)OCO | C=O.C[C@H](N)[C@H](O)OO | 2.28 ± 0.03 | 0.77 ± 0.03
C=CC(C)(C)OCS | C=O.CC(C)=CCS | 2.21 ± 0.02 | 0.45 ± 0.02